Calculated reactions, lowest barriers found (gas phase, electronic energies; relative to separate molecules; products apart, ions in contact; closed-shell steps only)

**CCC[Si](C)(CC)CO**
- CCC[Si](O)(CC)CC: ΔE -38.3 ± 0.6 kcal/mol, activation energy 68.9 ± 0.7 kcal/mol
- C.CC/C=[Si](\CC)CO: ΔE +51.8 ± 0.6 kcal/mol, activation energy 94.8 ± 0.6 kcal/mol
- C/C=[Si](/C)CO.CCC: ΔE +51.4 ± 0.6 kcal/mol, activation energy 96.4 ± 0.6 kcal/mol
- C.CC[Si@@]1(CO)C[C@H]1C: ΔE +40.5 ± 0.6 kcal/mol, activation energy 108.5 ± 2.1 kcal/mol

**CCC(O)(OC)C(C)(C)C**
- CCC(=O)C(C)(C)C.CO: ΔE +7.1 ± 0.4 kcal/mol, activation energy 41.7 ± 0.4 kcal/mol
- C/C=C(\O)C(C)(C)C.CO: ΔE +17.7 ± 0.4 kcal/mol, activation energy 62.6 ± 0.4 kcal/mol
- C/C=C(\OC)C(C)(C)C.O: ΔE +17.4 ± 0.4 kcal/mol, activation energy 66.8 ± 0.4 kcal/mol
- CC.COC(=O)C(C)(C)C: ΔE -6.8 ± 0.4 kcal/mol, activation energy 76.2 ± 0.4 kcal/mol
- CC(C)C.CCC(=O)OC: ΔE -6.2 ± 0.4 kcal/mol, activation energy 77.6 ± 0.4 kcal/mol

**C/C=N\C1=C(F)C1**
- C=C/N=C1/CC1F: ΔE -14.6 ± 0.5 kcal/mol, activation energy 40.7 ± 0.5 kcal/mol
- CC/N=C1C=C\1F: ΔE -1.5 ± 0.5 kcal/mol, activation energy 57.2 ± 0.5 kcal/mol

**C=[O+]Cc1ccccc1**
- C1=CC2COCC2=C[CH+]1: ΔE +4.7 ± 0.4 kcal/mol, activation energy 15.6 ± 0.4 kcal/mol
- C1=CC2(C=C[CH+]1)COC2: ΔE +24.9 ± 0.4 kcal/mol, activation energy 26.3 ± 0.4 kcal/mol
- C1=CC2C=C[C+]1COC2: ΔE +48.2 ± 0.4 kcal/mol, activation energy 49.4 ± 0.5 kcal/mol
- C#[O+].Cc1ccccc1: ΔE -2.9 ± 0.4 kcal/mol, activation energy 87.5 ± 2.0 kcal/mol
- [CH2+]c1ccccc1.[CH]O: ΔE +65.7 ± 0.4 kcal/mol, activation energy 93.1 ± 0.4 kcal/mol

**C/C(CON)=N/O**
- C=C(C)N=O.NO: ΔE +27.8 ± 0.5 kcal/mol, activation energy 50.1 ± 0.5 kcal/mol
- C/C(C=O)=N/O.N: ΔE -31.9 ± 0.5 kcal/mol, activation energy 63.4 ± 0.5 kcal/mol

**CSOC(C)=O.[SiH3]C1(Cl)CO1**
- CSO[C@@H](C)O[SiH2][C@]1(Cl)CO1: ΔE -30.9 ± 0.8 kcal/mol, activation energy 33.6 ± 0.8 kcal/mol